Isomers by computed energy, kJ/mol (gas phase, electronic energies; best shapes found; from a machine-learned potential)

CCOC(=S)C1CSN1  0
CCOC1=C(CS)NS1  57 ± 3
CCO/C(S)=C1/CSN1  64 ± 3

CCC(=O)/C=C\SC  0
CCC1=CC(S)CO1  12 ± 2
CC/C(=C/C=S)OC  79 ± 2
CCC1(OC)C=CS1  106 ± 2

CC/C(Cl)=C/C(C)/N=C(\C)O  0
CC/C(Cl)=C/C(C)/N=C(/C)O  1 ± 3
CC/C(Cl)=C/C(C)(N)C(C)=O  7 ± 3
CC/C(Cl)=C/[C@@]1(C)N[C@@]1(C)O  83 ± 3

CC(=N)C1(N)CNN=CN1  0
C/C(N)=C(N)/C=N\N=C/N  33 ± 3
C/C(N)=C(N)/C=[NH+]/[N-]C=N  117 ± 3
C/C(N)=C(\N)C/N=N\C=N  149 ± 3

NS[C@@]1(Br)CCC[C@@]1(O)F  0
NSC(Br)CCCC(=O)F  2 ± 3
NS[C@@H]1[C@H](Br)CC[C@@]1(O)F  11 ± 3

C[SiH]=P  0
C1[SiH2]P1  22 ± 1
C=P[SiH3]  46 ± 1
[SiH3]C=P  50 ± 1
C=[SiH]P  85 ± 1
C[PH]#[SiH]  110 ± 1
C=[PH]=[SiH2]  179 ± 1

C/C=C(F)/C(Cl)=C(/C)N  0
CC/C(F)=C(\Cl)C(C)=N  1 ± 3
CC/C(F)=C(Cl)/C=N/C  33 ± 3
CCC1(F)NC(C)=C1Cl  46 ± 3
CC[C@@H](F)[C@]1(Cl)CC1=N  106 ± 3

C[C@@H]1SC2=CCC[C@H]2S1  0
CC(=S)SC1=CCCC1  33 ± 3
C[C@@]1(S)S[C@]12C=CCC2  53 ± 3

C[C@@H]1OC[C@@H]1C(=O)Br  0
C=C/C(CO)=C(\O)Br  47 ± 2
CC1OC/C1=C(/O)Br  87 ± 2

N=CCC1COCO1  0
C=C(/C=C/N)OCO  7 ± 2
C=C(CC=N)OCO  16 ± 2